Lowest calculated barriers found (gas phase, electronic energies; reactants and products apart; closed-shell steps only)

NCCOCS.O=C1CC=CS1

| product | barrier (kJ/mol) | reaction energy (kJ/mol) |
|---|---|---|
| NCCOCSC(=O)C/C=C\S | 164 ± 4 | -14 ± 4 |
| O=C1CC(NCCOCS)CS1 | 228 ± 4 | -74 ± 4 |
| NCCOCSC1CSC(=O)C1 | 231 ± 9 | -81 ± 4 |

CB1COC1=S.CCNNC

| product | barrier (kJ/mol) | reaction energy (kJ/mol) |
|---|---|---|
| CCNN(C)SC1OCB1C | 153 ± 3 | -21 ± 3 |

C=CO/C(N)=C/N

| product | barrier (kJ/mol) | reaction energy (kJ/mol) |
|---|---|---|
| C[C@@H]1OC(=N)[C@@H]1N | 214 ± 2 | -59 ± 2 |
| CC=O.NC#CN | 260 ± 2 | 117 ± 2 |

C1NSNCS1.NC(=C=O)NO

| product | barrier (kJ/mol) | reaction energy (kJ/mol) |
|---|---|---|
| C=[S+]CNSN/C([O-])=C(\N)NO | 221 ± 9 | 63 ± 9 |

C=C1NC1CCl.C=N/C(C)=C\S

| product | barrier (kJ/mol) | reaction energy (kJ/mol) |
|---|---|---|
| C=N[C@@](C)(C=S)[C@]1(C)N[C@H]1CCl | 96 ± 4 | -129 ± 4 |

C[C@@H]1[C@H]2ONP1C2=S

| product | barrier (kJ/mol) | reaction energy (kJ/mol) |
|---|---|---|
| CC(C=O)P(=N)=C=S | 81 ± 2 | -43 ± 2 |
| C[C@@H]1[C@H]2ONP3S[C@]123 | 113 ± 3 | 13 ± 2 |
| C=CC1ONP=C1S | 124 ± 2 | -8 ± 2 |